Loss of hydrogen sulfide, calculated (gas phase, no zero-point energy; products apart; closed-shell steps only; ±0.6 kcal/mol)

(barrier, reaction energy; kcal/mol)
CC(C)C1=NCC1(O)S → CC(C)C1=NCC1=O.S: 46, 8
C[SiH2]/C=N/C(C)(C)S → C[SiH2]C#[N+][C-](C)C.S: 46, 39
NCCC(=O)S → O=C1CCN1.S: 47, 16
CC(=O)S → C=C=O.S: 66, 30
C[C@@]1(S)O[C@H](Cl)[C@@]1(C)F → C=C1O[C@H](Cl)[C@@]1(C)F.S: 67, 24
CN(CO)C(N)CS → C=C(N)N(C)CO.S: 78, 11